Isomers, calculated energies in eV (electronic energies, gas phase; best shapes found; machine-learned potential, ±0.02 eV)

P=CC1=NC=C1  0.00
[C]1C=C=CPN1  0.20
[C]1CC2(C=P2)N1  0.57
P=CC12C=C1N2  1.00
P/C=C1/C2[C]N12  1.76

C/C=C\CCO[SiH3]  0.00
C/C([SiH3])=C/CCO  0.97
CC([SiH3])/C=C/CO  0.98
C[C@@H]([SiH3])[C@@H]1CCO1  1.33